Ring closure (ring of 4), calculated barrier and reaction energy (electronic energies, gas phase; closed-shell steps only; ±2 kJ/mol)

barrier, reaction energy in kJ/mol
OC1C=CC=C=N1 → O[C@H]1N=C2C=C[C@@H]21: 216, 107
CC=C=NC(Cl)NCC → C/C=C1\[N-]C(Cl)[NH+]1CC: 163, 125
C=C1SC=NC1=S → C1=NC2=C(CS2)S1: 137, 30
C/C=C(C)\N=C\C(N)CC → CC[C@H](N)[C@H]1N=C(C)[C@H]1C: 174, 13
N=C1CC=C1N=C=O → N=C1CC2C(=O)N=C12: 257, 204
C=C(C)C(=C=O)CN → CC1=C(CN)C(=O)C1: 119, -7